Isomers by computed energy, kcal/mol (gas phase, no zero-point energy; best shapes found)

| isomer | energy |
|---|---|
| CC[Si@@]1(OC)S[C@H]1C | 0.0 |
| CC[Si@@]1(OC)S[C@@H]1C | 2.2 ± 0.6 |
| C=C(S)[SiH](CC)OC | 20.0 ± 0.6 |
| CC[SiH](OC)C(C)=S | 20.7 ± 0.6 |
| CO[Si@@H]1CC[C@]1(C)S | 24.4 ± 0.6 |

---

| isomer | energy |
|---|---|
| CS/C=C(\O)CC(C)=O | 0.0 |
| CS[C@@H]1OC(C)=C[C@@H]1O | 6.8 ± 0.6 |
| CS[C@@H]1O[C@@H](C)C=C1O | 8.7 ± 0.6 |
| C/[S+]=C\C(=O)CC(C)[O-] | 67.1 ± 2.1 |

---

| isomer | energy |
|---|---|
| O=C=CC(F)=S | 0.0 |
| O=C=C(F)C=S | 21.2 ± 0.4 |
| O=C1[C@@H]2S[C@]12F | 49.7 ± 0.4 |

---

| isomer | energy |
|---|---|
| C[C@@H]1SC[C@@H](CF)P1C | 0.0 |
| CP1CCSCC1CF | 0.6 ± 0.6 |
| C=CSCC(CF)PC | 27.0 ± 0.6 |

---

| isomer | energy |
|---|---|
| C=CCC1[BH2-][NH2+]1 | 0.0 |
| C=[NH+][BH2-]C(=C)C | 1.2 ± 0.4 |
| BC(=C)CCN | 8.2 ± 0.4 |
| NCCC1BC1 | 22.7 ± 0.4 |

---

| isomer | energy |
|---|---|
| CC(C)(C)C=[NH2+] | 0.0 |
| C=[NH+]C(C)(C)C | 5.6 ± 0.4 |
| CC1(C)CC1[NH3+] | 15.7 ± 0.4 |
| C[C+](C)C(C)N | 33.4 ± 0.4 |

---

| isomer | energy |
|---|---|
| C/C(N)=C(\OC(=O)F)C(=O)F | 0.0 |
| CC(=N)C(OC(=O)F)C(=O)F | 9.1 ± 0.8 |
| C=C([NH3+])/C(OC(=O)F)=C(/[O-])F | 46.8 ± 0.8 |
| C[C@@]1(N)O[C@@]2(F)O[C@]21C(=O)F | 57.0 ± 0.8 |

---

| isomer | energy |
|---|---|
| C=C(C)C(C)(F)F | 0.0 |
| C=C(F)C(C)(C)F | 6.6 ± 0.5 |
| C[C@@]1(F)C[C@@]1(C)F | 17.3 ± 0.5 |

---

| isomer | energy |
|---|---|
| C=C(S)C(=O)N(C)O | 0.0 |
| CC(=[SH+])C(=O)N(C)[O-] | 23.1 ± 2.1 |
| CN(O)/C(O)=C1\CS1 | 28.6 ± 0.6 |
| CN(O)C1(O)CC1=S | 40.7 ± 0.6 |

---

| isomer | energy |
|---|---|
| CN1CCC(=O)C(Br)=N1 | 0.0 |
| CN1CC=C(O)C(Br)=N1 | 9.1 ± 0.6 |
| CC1CN=NC(Br)=C1O | 9.2 ± 0.6 |
| C=NC/C=C(/O)C(=N)Br | 10.0 ± 0.6 |
| CN1C=CC(O)=C(Br)N1 | 18.3 ± 0.6 |
| [CH2-][N+]1=NC(Br)=C(O)CC1 | 28.3 ± 0.6 |